Isomers, calculated energies in kJ/mol (electronic energies, gas phase; best shapes found; from a machine-learned potential)

| isomer | energy |
|---|---|
| C[SiH2]N1CC[C@@](N)(Cl)[C@H](C)C1 | 0 |
| CCN(CC(C)C(=N)Cl)[SiH2]C | 81 ± 3 |
| CCCN(C/C=C(\N)Cl)[SiH2]C | 116 ± 3 |

| isomer | energy |
|---|---|
| Nc1ccc(C=S)cc1 | 0 |
| N=C1C=CC(C=S)=CC1 | 118 ± 3 |
| NC1=C=CC(C=S)=CC1 | 303 ± 3 |

| isomer | energy |
|---|---|
| CO[C@@H]1C=C[C@@H](N)[C@H]1C | 0 |
| CO[C@@H]1C[C@H]2N[C@H]2[C@H]1C | 31 ± 3 |
| CCC(/C=C\C=N)OC | 39 ± 3 |
| CO[C@@H]1[C@@H]2C[C@@H](N)[C@]12C | 108 ± 3 |
| CO[C@@H]1C=[C-][C@@H]([NH3+])[C@H]1C | 294 ± 3 |

| isomer | energy |
|---|---|
| CC(=O)C(C)S | 0 |
| C/C(O)=C(\C)S | 28 ± 2 |
| CC(=S)C(C)O | 36 ± 2 |
| C[C@@H]1S[C@@]1(C)O | 37 ± 2 |
| CC(C)(O)C=S | 43 ± 2 |
| C=C(O)C(C)S | 47 ± 2 |
| C=CC(C)(O)S | 62 ± 2 |

| isomer | energy |
|---|---|
| CCC1=C(OC)SCC1C | 0 |
| CCC(C(=S)OC)=C(C)C | 6 ± 3 |
| C=C(C)[C@@]1(CC)S[C@@H]1OC | 57 ± 3 |

| isomer | energy |
|---|---|
| CO[C@@H]1CC[C@H](F)C1=O | 0 |
| COC1=C(O)C(F)CC1 | 8 ± 3 |
| C=CC(F)/C(O)=C\OC | 120 ± 3 |

| isomer | energy |
|---|---|
| CNCB1C=C(C)C=C(C)N1 | 0 |
| C=C1CC(C)=CB(CNC)N1 | 78 ± 3 |
| CNCB1C=C(C)[C@@H]2C[C@@H]2N1 | 124 ± 3 |
| C=C1C=[B-](CNC)[NH+]=C(C)C1 | 199 ± 3 |
| C=C1C=C(C)C=[B-](CNC)[NH2+]1 | 234 ± 3 |

| isomer | energy |
|---|---|
| CCC(C)(C)CN(C)C=O | 0 |
| C[C@@H]1[C@@H](O)N(C)CC1(C)C | 26 ± 3 |
| CNCC(C)(C)C(C)C=O | 76 ± 3 |
| C[C-]1C(O)[NH+](C)CC1(C)C | 291 ± 3 |

| isomer | energy |
|---|---|
| CC1SP1C | 0 |
| CP(C)C=S | 66 ± 2 |
| C/P=C/SC | 82 ± 2 |
| C=P(C)=CS | 212 ± 2 |

| isomer | energy |
|---|---|
| CCCNC(N)C(C)=O | 0 |
| C=C(O)C(N)NCCC | 53 ± 3 |
| CCCN[C@@H]1N[C@]1(C)O | 81 ± 3 |